Lowest calculated barriers found (gas phase, electronic energies; relative to separate molecules; from a machine-learned potential)

From C=C/C=C/S(C)(=O)=O.O=[O+][O-]
- C=C[C@H]1OOO[C@@H]1S(C)(=O)=O: ΔE = -50.0 ± 0.8 kcal/mol, Ea = 8.1 ± 0.8 kcal/mol  ([3+2] cycloaddition)
- C=C/C=C/S(=O)(=O)COOO: ΔE = -37.2 ± 0.8 kcal/mol, Ea = 34.2 ± 2.1 kcal/mol  (addition)
- CS(=O)(=O)/C=C/C=C/OOO: ΔE = -46.2 ± 0.8 kcal/mol, Ea = 35.4 ± 2.1 kcal/mol  (addition)

---

From C=C/C=C\C#N.O=[O+][O-]
- N#C/C=C\C1COOO1: ΔE = -49.8 ± 0.8 kcal/mol, Ea = 4.6 ± 0.8 kcal/mol  ([3+2] cycloaddition)
- C=C[C@H]1OOO[C@H]1C#N: ΔE = -43.4 ± 0.9 kcal/mol, Ea = 7.5 ± 0.8 kcal/mol  ([3+2] cycloaddition)
- C=C/C=C\C1=NOOO1: ΔE = -18.3 ± 0.8 kcal/mol, Ea = 21.4 ± 0.7 kcal/mol  ([3+2] cycloaddition)

---

From C=C/C=C/C(F)F.O=[O+][O-]
- C=C[C@H]1OOO[C@@H]1C(F)F: ΔE = -50.2 ± 0.7 kcal/mol, Ea = 5.1 ± 0.7 kcal/mol  ([3+2] cycloaddition)

---

From C=C/C=C\Br.O=[O+][O-]
- Br/C=C\C1COOO1: ΔE = -51.5 ± 0.7 kcal/mol, Ea = 3.6 ± 0.7 kcal/mol  ([3+2] cycloaddition)
- C=C[C@H]1OOO[C@H]1Br: ΔE = -51.3 ± 0.7 kcal/mol, Ea = 6.0 ± 0.6 kcal/mol  ([3+2] cycloaddition)

---

From C=C/C=C/C(C)C.O=[O+][O-]
- C=C[C@H]1OOO[C@@H]1C(C)C: ΔE = -54.5 ± 0.4 kcal/mol, Ea = 1.8 ± 0.4 kcal/mol  ([3+2] cycloaddition)
- CC(C)/C=C/C1COOO1: ΔE = -52.7 ± 0.4 kcal/mol, Ea = 3.3 ± 0.4 kcal/mol  ([3+2] cycloaddition)
- C=C/C=C/C(C)COOO: ΔE = -43.9 ± 0.4 kcal/mol, Ea = 27.0 ± 2.0 kcal/mol  (addition)
- C=C/C=C(\OOO)C(C)C: ΔE = -47.0 ± 0.4 kcal/mol, Ea = 28.9 ± 2.0 kcal/mol  (addition)
- C=C(/C=C/C(C)C)OOO: ΔE = -46.2 ± 0.4 kcal/mol, Ea = 30.5 ± 2.0 kcal/mol  (addition)

---

From C=C/C=C/CCl.O=[O+][O-]
- C=C[C@H]1OOO[C@@H]1CCl: ΔE = -52.6 ± 0.6 kcal/mol, Ea = 3.0 ± 0.7 kcal/mol  ([3+2] cycloaddition)
- ClC/C=C/C1COOO1: ΔE = -51.9 ± 0.6 kcal/mol, Ea = 3.7 ± 0.6 kcal/mol  ([3+2] cycloaddition)